Computed reactions and their energies (electronic energies, gas phase; products apart; ±0.6 kcal/mol)

# [BH3-]N(CC(C)=O)[N+]#N
- BNCC(C)=O.N#N: ΔE -96.1 kcal/mol  (loss of nitrogen)

---

# OC1(F)C=C=CC2=C1S2
- C#C/C=C1/S/C1=C(/O)F: ΔE -35.8 kcal/mol  (ring opening)
- O[C@@]1(F)C#CC=C2S[C@H]21: ΔE -9.5 kcal/mol  ([1,5] hydrogen shift)